Computed reactions, easiest found (electronic energies, gas phase; products apart; ±1.9 kJ/mol)

NBSC#CBr
→ B=N.S=C=CBr: barrier 230 kJ/mol, ΔE 149 kJ/mol